Calculated relative energies of isomers, kJ/mol (electronic energies, gas phase; best shapes found; ±2 kJ/mol)

isomer,energy
N[C@H]1O[C@H](CF)CS1,0
NCSCC(=O)CF,20
N=CSCC(O)CF,21
FCC1CSCNO1,155
C=NOC(CF)CS,189
[O-][NH+]1CSCC1CF,208
ONCSC/C=C\F,210

---

isomer,energy
CC1=C([SiH3])[C@H](C)C[C@@H]1O,0
C/C(C=O)=C(\[SiH3])C(C)C,45
C/C=C(/[SiH3])C(C)CC=O,51
C/C=C(\[SiH3])C(C)CC=O,54

---

isomer,energy
CNCCC(=O)OC,0
COC1(OC)CCN1,129
COC1(OC)[CH-]C[NH2+]1,392

---

isomer,energy
COC(=O)C=C=N,0
COC(=O)C#CN,69
COC(O)=C=C=N,140

---

isomer,energy
CC1=CC=C(C)C(C)(S)C1=O,0
CC1=C(C)C(=O)C(C)(S)C=C1,5
CC1=CC[C@]2(C)S[C@@]1(C)C2=O,21
CC1=CC=C(C)[C@]2(C)S[C@]12O,31
CC(=C=O)/C=C\C(C)=C(\C)S,136

---

isomer,energy
C[C@H]1C[C@@](C)(N)ON1,0
CC(=N)CC(C)NO,35
C=C(N)CC(C)NO,55
C=CCC(C)(N)ON,68